Loss of hydrogen cyanide, calculated (electronic energies, gas phase; products apart; closed-shell steps only; machine-learned potential, ±2 kJ/mol)

(reaction energy; kJ/mol)
CCCCN(C)C=N | C#N.CCCCNC | +77
CC(CC=N)C(N)=O | C#N.CC(C)C(N)=O | +47
N=CC(O)C1=CNOC1 | C#N.O/C=C1\CNOC1 | +46
C=NNSC | C#N.CSN | -53
CC[C@@](C)(N)[C@@H](F)OC=N | C#N.CC[C@@](C)(N)[C@H](O)F | +23
O=CC1N=C[C]O1 | C#N.[c-]1occ[o+]1 | -25
C=NC(C)(C=N)CO | C#N.C=NC(C)CO | +39